Computed reactions, easiest found (gas phase, electronic energies; reactants and products apart; closed-shell steps only; from a machine-learned potential)

{
 "reactant": "CC1=C(C)N(O)C1C",
 "reactions_kcal_mol": [
  {
   "product": "C/C=C(C)\\C(C)=N\\O",
   "barrier": 23,
   "reaction_energy": -18,
   "error": 1,
   "type": "ring opening"
  },
  {
   "product": "CC1=N[C@@H](C)[C@]1(C)O",
   "barrier": 47,
   "reaction_energy": -38,
   "error": 1,
   "type": "[1,3] shift of a group"
  },
  {
   "product": "CC1=NC(C)=C1C.O",
   "barrier": 50,
   "reaction_energy": 4,
   "error": 2,
   "type": "loss of water"
  },
  {
   "product": "CC1=[N+]([O-])[C@@H](C)[C@H]1C",
   "barrier": 64,
   "reaction_energy": -9,
   "error": 1,
   "type": "[1,4] hydrogen shift"
  },
  {
   "product": "C/C=C(\\C)C(C)N=O",
   "barrier": 64,
   "reaction_energy": 0,
   "error": 2
  }
 ]
}

* * *

{
 "reactant": "FC1=C2NC2NC1",
 "reactions_kcal_mol": [
  {
   "product": "[NH-]C1=C(F)C[NH+]=C1",
   "barrier": 3,
   "reaction_energy": -31,
   "error": 2,
   "type": "ring opening"
  },
  {
   "product": "NC1=C(F)CN=C1",
   "barrier": 60,
   "reaction_energy": -72,
   "error": 1
  }
 ]
}

* * *

{
 "reactant": "C=CCCOCCC=C",
 "reactions_kcal_mol": [
  {
   "product": "C=CC=C.C=CCCO",
   "barrier": 68,
   "reaction_energy": 11,
   "error": 1,
   "type": "loss of butadiene"
  },
  {
   "product": "C=CCC.C=CCC=O",
   "barrier": 92,
   "reaction_energy": 4,
   "error": 2
  }
 ]
}

* * *

{
 "reactant": "C=P(C)(C)C.CC#CCOC",
 "reactions_kcal_mol": [
  {
   "product": "C=C=C(COC)P(C)(C)(C)C",
   "barrier": 26,
   "reaction_energy": 0,
   "error": 1,
   "type": "addition"
  },
  {
   "product": "COCC1=C(C)P(C)(C)(C)C1",
   "barrier": 26,
   "reaction_energy": -25,
   "error": 1,
   "type": "[2+2] cycloaddition"
  }
 ]
}

* * *

{
 "reactant": "C[C@@]1(O)NCCC[C@H]1N",
 "reactions_kcal_mol": [
  {
   "product": "CC(=O)C(N)CCCN",
   "barrier": 42,
   "reaction_energy": 9,
   "error": 1
  },
  {
   "product": "C=C1NCCCC1N.O",
   "barrier": 53,
   "reaction_energy": 17,
   "error": 1,
   "type": "loss of water"
  },
  {
   "product": "CC1=NCCCC1N.O",
   "barrier": 54,
   "reaction_energy": 13,
   "error": 1,
   "type": "loss of water"
  },
  {
   "product": "CC1(O)[NH2+]CCC[C-]1N",
   "barrier": 71,
   "reaction_energy": 67,
   "error": 1,
   "type": "hydrogen shift"
  },
  {
   "product": "C=C(O)C(N)CCCN",
   "barrier": 74,
   "reaction_energy": 21,
   "error": 1
  },
  {
   "product": "C=CC[C@@H](N)[C@@](C)(N)O",
   "barrier": 79,
   "reaction_energy": 12,
   "error": 1
  },
  {
   "product": "CC(=O)NCCCCN",
   "barrier": 82,
   "reaction_energy": -4,
   "error": 1
  },
  {
   "product": "C.NC1CCCN=C1O",
   "barrier": 102,
   "reaction_energy": 8,
   "error": 1,
   "type": "loss of methane"
  },
  {
   "product": "CCCNC(C)(O)C=N",
   "barrier": 109,
   "reaction_energy": 15,
   "error": 1
  }
 ]
}

* * *

{
 "reactant": "C=C=NC1(N)NC1(C)C",
 "reactions_kcal_mol": [
  {
   "product": "CC#N.CC1(C)NC1=N",
   "barrier": 35,
   "reaction_energy": -3,
   "error": 1
  },
  {
   "product": "C=C/N=C(/N)NC(=C)C",
   "barrier": 38,
   "reaction_energy": -27,
   "error": 1
  },
  {
   "product": "C=C=NC(=N)C(C)(C)N",
   "barrier": 45,
   "reaction_energy": -15,
   "error": 1
  },
  {
   "product": "CC1=N[C@@]2(N)N[C@@]2(C)C1",
   "barrier": 70,
   "reaction_energy": -30,
   "error": 1
  }
 ]
}